Calculated reactions, lowest barriers found (gas phase, electronic energies; reactants and products apart; closed-shell steps only; machine-learned potential)

Reactant: BC.C[Si](C)(C)CF
Product: CBC[Si](C)(C)CF.[H][H]
Barrier: 20.6 ± 0.6 kcal/mol
Reaction energy: -2.3 ± 0.6 kcal/mol

Reactant: BC.C[Si](C)(C)CF
Product: CBC(F)[Si](C)(C)C.[H][H]
Barrier: 21.4 ± 0.6 kcal/mol
Reaction energy: -3.0 ± 0.6 kcal/mol

Reactant: BC.C[Si](C)(C)CF
Product: BC(F)[Si](C)(C)C.C
Barrier: 27.4 ± 0.6 kcal/mol
Reaction energy: -6.3 ± 0.6 kcal/mol

Reactant: BC.C[Si](C)(C)CF
Product: CBCF.C[SiH](C)C
Barrier: 30.2 ± 0.6 kcal/mol
Reaction energy: -5.7 ± 0.6 kcal/mol

Reactant: BC.C[Si](C)(C)CF
Product: BC[Si](C)(C)CF.C
Barrier: 32.9 ± 0.6 kcal/mol
Reaction energy: -6.6 ± 0.6 kcal/mol


Reactant: CC(=O)OC(=O)CC1CC1.O
Product: CC(O)(O)OC(=O)CC1CC1
Barrier: 34.5 ± 0.5 kcal/mol
Reaction energy: -10.9 ± 0.4 kcal/mol

Reactant: CC(=O)OC(=O)CC1CC1.O
Product: CC(=O)OC(=O)CCCCO
Barrier: 82.3 ± 0.4 kcal/mol
Reaction energy: -19.8 ± 0.4 kcal/mol


Reactant: C=P.COCCC(=O)OC(C)=O
Product: COC/C=C(\OPC)OC(C)=O
Barrier: 28.4 ± 0.8 kcal/mol
Reaction energy: -15.3 ± 0.8 kcal/mol

Reactant: C=P.COCCC(=O)OC(C)=O
Product: C=POC(CCOC)OC(C)=O
Barrier: 45.8 ± 0.8 kcal/mol
Reaction energy: -21.8 ± 0.8 kcal/mol


Reactant: CC(=O)OC(=O)CCCl.[SiH4]
Product: CC(=O)O[SiH3].O=CCCCl
Barrier: 30.8 ± 0.7 kcal/mol
Reaction energy: -24.9 ± 0.7 kcal/mol

Reactant: CC(=O)OC(=O)CCCl.[SiH4]
Product: CC=O.O=C(CCCl)O[SiH3]
Barrier: 41.8 ± 0.7 kcal/mol
Reaction energy: -24.8 ± 0.7 kcal/mol


Reactant: C#N.FCF
Product: F/C=N\CF
Barrier: 82.3 ± 0.4 kcal/mol
Reaction energy: -6.6 ± 0.3 kcal/mol

Reactant: C#N.FCF
Product: F.N#CCF
Barrier: 83.0 ± 0.3 kcal/mol
Reaction energy: -5.5 ± 0.3 kcal/mol

Reactant: C#N.FCF
Product: FC/C=N\F
Barrier: 116.7 ± 0.4 kcal/mol
Reaction energy: 34.5 ± 0.3 kcal/mol


Reactant: C=CCCF.CN(C)C
Product: CC(CCF)CN(C)C
Barrier: 58.9 ± 0.6 kcal/mol
Reaction energy: -25.2 ± 0.6 kcal/mol


Reactant: C=CCCF.FB(F)F
Product: C=CC=C.F.FB(F)F
Barrier: 31.7 ± 0.6 kcal/mol
Reaction energy: 8.9 ± 0.7 kcal/mol

Reactant: C=CCCF.FB(F)F
Product: FB(F)F.FCC1CC1
Barrier: 39.1 ± 0.7 kcal/mol
Reaction energy: 5.3 ± 0.6 kcal/mol

Reactant: C=CCCF.FB(F)F
Product: FCCC(CF)B(F)F
Barrier: 39.5 ± 0.6 kcal/mol
Reaction energy: 19.5 ± 0.6 kcal/mol

Reactant: C=CCCF.FB(F)F
Product: F.FCC/C=C\B(F)F
Barrier: 52.3 ± 0.6 kcal/mol
Reaction energy: 28.0 ± 0.6 kcal/mol

Reactant: C=CCCF.FB(F)F
Product: C=C(CCF)B(F)F.F
Barrier: 54.3 ± 0.6 kcal/mol
Reaction energy: 27.9 ± 0.6 kcal/mol

Reactant: C=CCCF.FB(F)F
Product: C=CCC(F)B(F)F.F
Barrier: 67.4 ± 0.7 kcal/mol
Reaction energy: 34.5 ± 0.6 kcal/mol


Reactant: CCC1=C(C)N2CC12
Product: CC[C@@]12C[C@@H]1N=C2C
Barrier: 25.8 ± 0.6 kcal/mol
Reaction energy: -8.0 ± 0.6 kcal/mol

Reactant: CCC1=C(C)N2CC12
Product: CCC1=CCN=C1C
Barrier: 27.3 ± 2.1 kcal/mol
Reaction energy: -54.7 ± 0.6 kcal/mol

Reactant: CCC1=C(C)N2CC12
Product: CCC1=CN2CC12C
Barrier: 37.9 ± 0.6 kcal/mol
Reaction energy: 1.2 ± 0.6 kcal/mol

Reactant: CCC1=C(C)N2CC12
Product: CCC1C=CN=C1C
Barrier: 71.0 ± 0.7 kcal/mol
Reaction energy: -50.1 ± 0.6 kcal/mol

Reactant: CCC1=C(C)N2CC12
Product: CCC1=CC=NC1C
Barrier: 73.0 ± 0.6 kcal/mol
Reaction energy: -51.6 ± 0.6 kcal/mol


Reactant: CC(=O)CC(=O)OC(C)=O.N
Product: CC(=O)OC(=O)CC(C)(N)O
Barrier: 32.6 ± 0.8 kcal/mol
Reaction energy: -9.8 ± 0.8 kcal/mol


Reactant: CN.O=CCF
Product: CNC(O)CF
Barrier: 20.3 ± 0.4 kcal/mol
Reaction energy: -18.2 ± 0.4 kcal/mol

Reactant: CN.O=CCF
Product: CN.O/C=C/F
Barrier: 31.4 ± 0.4 kcal/mol
Reaction energy: 10.3 ± 0.4 kcal/mol

Reactant: CN.O=CCF
Product: NCOCCF
Barrier: 53.6 ± 0.4 kcal/mol
Reaction energy: -12.7 ± 0.4 kcal/mol

Reactant: CN.O=CCF
Product: CNC(=O)CF.[H][H]
Barrier: 57.9 ± 0.4 kcal/mol
Reaction energy: -11.2 ± 0.4 kcal/mol

Reactant: CN.O=CCF
Product: COC(N)CF
Barrier: 61.8 ± 0.4 kcal/mol
Reaction energy: -13.4 ± 0.4 kcal/mol

Reactant: CN.O=CCF
Product: CNC(C)=O.F
Barrier: 70.2 ± 0.4 kcal/mol
Reaction energy: -36.5 ± 0.4 kcal/mol


Reactant: C#CC(=O)OC(N)Cl
Product: C#CC(=O)O.N=CCl
Barrier: 23.8 ± 0.6 kcal/mol
Reaction energy: 11.8 ± 0.6 kcal/mol

Reactant: C#CC(=O)OC(N)Cl
Product: C#CC(=O)Cl.NC=O
Barrier: 25.9 ± 0.6 kcal/mol
Reaction energy: 5.4 ± 0.6 kcal/mol

Reactant: C#CC(=O)OC(N)Cl
Product: C#CC(=O)OC=N.Cl
Barrier: 26.0 ± 0.6 kcal/mol
Reaction energy: 13.3 ± 0.6 kcal/mol

Reactant: C#CC(=O)OC(N)Cl
Product: C=C=C=O.NC(=O)Cl
Barrier: 51.8 ± 0.6 kcal/mol
Reaction energy: 5.1 ± 0.6 kcal/mol

Reactant: C#CC(=O)OC(N)Cl
Product: C#C[C@@]1(O)N[C@@H](Cl)O1
Barrier: 63.1 ± 0.6 kcal/mol
Reaction energy: 22.0 ± 0.6 kcal/mol


Reactant: CC(=O)OC(=O)CCC#N.CN=[N+]=[N-]
Product: CC(=O)OC(=O)CCc1nnn(C)n1
Barrier: 29.1 ± 1.0 kcal/mol
Reaction energy: -32.1 ± 1.0 kcal/mol